Calculated reactions and barriers (gas phase, electronic energies; products apart)

reactant: C([CH2:3][S:2][CH2:1]Oc1ccccc1)=[CH2:4]
product: C(=[CH2:3])[CH3:4].c1ccc(O[CH:1]=[S:2])cc1
bonds: broken C1-H5, S2-C3; formed C4-H5
barrier: 40 ± 1 kcal/mol
reaction energy: 12 ± 1 kcal/mol

reactant: C=C[CH2:3][S:2][CH2:1][O:4]c1cccc[cH:5]1
product: C=C[CH2:3][CH:5]1C=CC=CC1=[O:4].[CH2:1]=[S:2]
bonds: broken C1-O4, S2-C3; formed C3-C5
barrier: 81 ± 2 kcal/mol
reaction energy: 35 ± 1 kcal/mol

reactant: c1ccc(OCS[CH2:1][CH:2]=[CH2:3])cc1
product: [CH:2]#[CH:3].c1ccc(OCS[CH3:1])cc1
bonds: broken C1-C2, C3-H4; formed C1-H4
barrier: 118 ± 1 kcal/mol
reaction energy: 39 ± 1 kcal/mol